[3,3] sigmatropic shift: 10 computed examples (gas phase, no zero-point energy; closed-shell steps only; ±0.6 kcal/mol)

barrier in kcal/mol
C=N[C@H](ON)[C@H](O)C#N → NO/C=N/CN=C=CO: 43.8
C/C=N/C(C)(F)NC(F)=S → C/C(F)=N/C(C)SC(=N)F: 26.8
O=C1N=C(Cl)C2=CC2N1 → N=C1N=C(Cl)C2(C=C2)O1: 60.0
C=C=CSC(=C=S)CCC → C#CCC(=S)C(=S)CCC: 30.5
CC(=S)OC(=O)C#N → CC(=O)SN=C=C=O: 49.6
CC1(OC(=O)Cl)CC=N1 → CC1=NC(OC(=O)Cl)C1: 30.7
C/C=C(\N)CN=C=CN → C=C(N)[C@H](C)[C@H](N)C#N: 19.1
C=CNC(C)(F)C(=O)Cl → C/C(F)=C(/Cl)OCC=N: 55.4
C=C(Cl)SN/C(=C\[SiH3])CC → CCC(=N)C([SiH3])CC(=S)Cl: 22.2
C=C/C(=N/CN)SC=S → NCN=C=CCSC=S: 30.9